Calculated reaction path (gas phase, no zero-point energy; ±3 kJ/mol)

C=C/C=C(CC)\N=N/C → CCC1=NN(C)CC=C1 (ring closure (ring of 6))

Start (Å)
C -1.44 1.95 1.71
C -0.57 1.01 2.09
C -0.27 -0.26 1.44
C -0.45 -0.61 0.15
C -0.17 -1.98 -0.38
C 0.89 -1.98 -1.48
N -1.12 0.22 -0.82
N -0.58 1.19 -1.38
C 0.79 1.56 -1.03
H -2.05 1.84 0.83
H -1.58 2.84 2.31
H -0.02 1.17 3.02
H 0.14 -1.03 2.07
H -1.10 -2.39 -0.79
H 0.14 -2.62 0.44
H 1.85 -1.63 -1.10
H 1.04 -2.99 -1.87
H 0.60 -1.35 -2.31
H 1.27 1.88 -1.95
H 0.72 2.43 -0.37
H 1.35 0.77 -0.54

Saddle point (Å), 121 kJ/mol above the start
C -0.85 2.00 1.47
C -0.61 0.78 2.10
C -0.03 -0.34 1.49
C -0.26 -0.67 0.13
C -0.04 -2.08 -0.35
C 0.78 -2.12 -1.63
N -1.02 0.10 -0.64
N -0.97 1.41 -0.61
C 0.40 1.88 -0.93
H -0.05 2.55 1.03
H -1.66 2.61 1.86
H -1.06 0.60 3.07
H 0.20 -1.19 2.12
H -1.02 -2.53 -0.52
H 0.45 -2.65 0.44
H 1.76 -1.67 -1.48
H 0.92 -3.14 -1.97
H 0.27 -1.56 -2.42
H 0.57 1.64 -1.98
H 0.43 2.96 -0.82
H 1.19 1.42 -0.33

Product (Å), -122 kJ/mol from the start
C -0.22 1.75 1.18
C -0.25 0.64 2.19
C -0.22 -0.61 1.72
C -0.11 -0.81 0.28
C -0.40 -2.17 -0.30
C -0.21 -2.27 -1.80
N 0.29 0.13 -0.51
N 0.63 1.33 0.08
C 0.77 2.36 -0.93
H 0.19 2.66 1.60
H -1.24 1.97 0.83
H -0.32 0.86 3.25
H -0.27 -1.48 2.37
H -1.42 -2.45 -0.03
H 0.24 -2.89 0.21
H 0.82 -2.02 -2.08
H -0.42 -3.28 -2.14
H -0.86 -1.58 -2.32
H 1.38 1.97 -1.74
H -0.20 2.67 -1.33
H 1.26 3.23 -0.49

Bond lengths, start to saddle to product (Å; atoms in order): C1–N8 3.29, 2.16, 1.45